Substituent effects on [R]C=C=C with furan ([4+2] cycloaddition), computed (gas phase, electronic energies; relative to separate molecules; lowest routes found; machine-learned potential)

R = trifluoromethyl: C=C=CC(F)(F)F.c1ccoc1 → FC(F)(F)/C=C1\C[C@H]2C=C[C@@H]1O2

barrier, reaction energy (kcal/mol)
R = hydroxy, 18.2 ± 0.4, -26.7 ± 0.4
R = methoxy, 20.0 ± 0.4, -24.6 ± 0.4
R = trifluoromethyl, 20.8 ± 0.8, -25.0 ± 0.8
R = chloromethyl, 21.6 ± 0.7, -24.4 ± 0.7
R = methylthio, 23.1 ± 0.7, -23.6 ± 0.7